Calculated relative energies of isomers, kJ/mol (gas phase, electronic energies; best shapes found; machine-learned potential)

CC1(CO)C=CCC1 < C/C(=C/O)[C@H]1C[C@H]1C ≈ C=CC/C=C(\C)CO < C=C(CO)[C@H]1C[C@H]1C < C/C(=C\C1CC1)CO
0, 81 ± 1, 81 ± 1, 102 ± 1, 105 ± 1

CC/N=C1\C=CCC1OC < C/C=N\C1=CCCC1OC < COC1CCC=C1N1CC1
0, 7 ± 3, 81 ± 3

CC1(C)CC1C(N)=S < CC1(C)C=C(S)NC1 < CC1(C)CC1C(=N)S < C=C(C)C/C=C(/N)S < CC(C)(S)CC=C=N
0, 6 ± 2, 45 ± 2, 52 ± 2, 73 ± 2

O=C(O)CCCO < OC1(O)CCCO1 < OCCC=C(O)O
0, 32 ± 1, 95 ± 1

CSC(=S)C(=O)C(C)O < CS[C@H]1SO[C@H](C)C1=O < CS[C@]1(S)O[C@H](C)C1=O < CSC(=S)[C@]1(O)O[C@H]1C
0, 42 ± 3, 66 ± 3, 69 ± 3

CC1(C)CC(C)(F)C1(C)C < C=C(C)C(C)(C)C(C)(C)F < CC(C)(F)C1(C)CC1(C)C
0, 3 ± 3, 27 ± 3